Calculated reaction energies (electronic energies, gas phase; relative to separate molecules; closed-shell steps only; from a machine-learned potential, ±0.6 kcal/mol)

**C#N.O=CC(F)(F)F**

| product | reaction energy (kcal/mol) |
|---|---|
| [C-]#[N+]C(O)C(F)(F)F | -1 |
| C=NC(=O)C(F)(F)F | -12 |
| O=C/N=C\C(F)(F)F | -11 |
| [CH]NC(=O)C(F)(F)F | 28 |
| O=CC(F)(F)/N=C\F | -4 |